Computed reactions and their energies (gas phase, electronic energies; reactants and products apart; machine-learned potential, ±0.6 kcal/mol)

**CCN=C=N.NN**

| product | reaction energy (kcal/mol) |
|---|---|
| CC/N=C(/[NH-])[NH2+]N | 14.4 |

**C[SiH](Br)C(=O)C(=O)Cl**

| product | reaction energy (kcal/mol) |
|---|---|
| C[SiH](Br)C(=O)Cl.[C-]#[O+] | -4.7 |
| C[SiH](Br)O[C]Cl.[C-]#[O+] | 20.7 |
| C/[Si](Br)=C(\O)C(=O)Cl | 17.2 |

**CC(C)(N)CCSCO**

| product | reaction energy (kcal/mol) |
|---|---|
| C=O.CC(C)(N)CCS | 19.4 |
| C=CC(C)(C)N.OCS | 23.1 |
| C.CC(=N)CCSCO | 10.3 |
| CC(C)=N.CCSCO | 14.9 |

**B.COc1ccc(CN=C=N)cc1**

| product | reaction energy (kcal/mol) |
|---|---|
| C/[O+]=C1/CC=C(CN=C=N)[C@@H]2[BH2-][C@H]12 | -7.6 |
| C[O+]1[BH2-][C@]12C=C[C@H](CN=C=N)C=C2 | -1.2 |

**C=CCN=C=N.Oc1ccccc1**

| product | reaction energy (kcal/mol) |
|---|---|
| N=C=NCCCC1C=CC=CC1=O | -7.1 |
| C[C@@H](CN=C=N)[C@H]1C=CC=CC1=O | -8.1 |
| C=CCN(C#N)C1CC=CC=C1O | 9.7 |
| C=C/C=N/C(=N)[C@@H]1C=CC=C[C@H]1O | 7.0 |

**C#C/C=C/S.C1=C2CCCC12**

| product | reaction energy (kcal/mol) |
|---|---|
| S[C@@H]1C=C=C[C@]23CCC[C@H]2[C@H]13 | -59.1 |